Calculated reaction path (electronic energies, gas phase; machine-learned potential, ±1 kcal/mol)

CS/C=C/c1cccc(C(F)(F)F)c1 → FC(F)(F)C1=CC=C/C(=C/C2CS2)C1

Reactant (Å):
C 0.115 -1.463 -1.712
C -0.975 -2.324 -1.701
C -2.052 -2.078 -0.859
C -2.022 -0.956 -0.038
C -0.937 -0.091 -0.047
C 0.160 -0.343 -0.876
C 1.347 0.514 -0.893
C 1.692 1.364 0.086
C -3.209 -0.628 0.818
F -3.891 -1.724 1.170
F -4.071 0.176 0.178
F -2.858 0.001 1.945
S 3.040 2.461 -0.050
C 3.482 2.622 1.690
H 0.951 -1.663 -2.368
H -0.986 -3.186 -2.351
H -2.903 -2.741 -0.842
H -0.953 0.788 0.582
H 1.994 0.422 -1.757
H 1.108 1.443 0.997
H 3.803 1.667 2.099
H 2.645 3.015 2.262
H 4.306 3.329 1.734

Transition state (Å), 82.6 kcal/mol above it:
C 0.213 -1.356 -1.700
C -0.439 -2.341 -1.018
C -1.165 -2.047 0.171
C -1.230 -0.763 0.615
C -0.519 0.302 -0.034
C 0.212 -0.004 -1.238
C 1.142 0.929 -1.706
C 1.257 2.093 -0.935
C -2.041 -0.399 1.819
F -2.641 -1.449 2.379
F -2.999 0.491 1.513
F -1.281 0.176 2.766
S 2.751 2.774 -0.350
C 1.820 1.624 0.780
H 0.771 -1.589 -2.597
H -0.407 -3.358 -1.377
H -1.679 -2.835 0.700
H -0.963 1.288 0.072
H 1.958 0.611 -2.340
H 0.369 2.651 -0.658
H 2.430 0.733 0.893
H 0.657 0.922 0.624
H 1.568 2.154 1.692

Product (Å), at 28.1 kcal/mol:
C 0.299 -1.349 -1.626
C -0.531 -2.319 -1.199
C -1.352 -2.128 -0.012
C -1.357 -0.957 0.635
C -0.563 0.232 0.179
C 0.402 -0.070 -0.947
C 1.334 0.829 -1.320
C 1.468 2.149 -0.653
C -2.182 -0.752 1.862
F -2.911 -1.819 2.189
F -3.031 0.280 1.712
F -1.412 -0.457 2.923
S 3.032 3.045 -0.816
C 2.245 2.264 0.614
H 0.933 -1.510 -2.489
H -0.581 -3.266 -1.716
H -1.953 -2.948 0.350
H -1.260 1.016 -0.137
H 2.006 0.597 -2.135
H 0.598 2.795 -0.716
H 2.732 1.369 0.974
H -0.020 0.655 1.028
H 1.888 2.948 1.372

Bond lengths, start to saddle to product (Å; atoms in order): C14–H22 1.09, 1.37, 2.81; C5–H22 5.27, 1.48, 1.09; C8–C14 2.71, 1.86, 1.49


C=Cc1cccc(/C=C/C=O)c1 → C=Cc1cccc(C=C)c1.[C-]#[O+] (loss of carbon monoxide)

Reactant (Å):
C 1.333 -0.017 -1.104
C 2.045 1.062 -0.612
C 1.560 1.788 0.474
C 0.353 1.442 1.083
C -0.360 0.357 0.566
C 0.115 -0.384 -0.514
C -0.688 -1.507 -0.990
C -0.341 -2.413 -1.919
C -0.124 2.225 2.231
C -1.122 1.889 3.052
C -1.264 -3.501 -2.286
O -2.372 -3.647 -1.816
H 1.711 -0.566 -1.954
H 2.980 1.347 -1.072
H 2.121 2.632 0.851
H -1.312 0.081 1.002
H -1.665 -1.629 -0.535
H 0.618 -2.390 -2.420
H 0.409 3.152 2.413
H -1.676 0.967 2.939
H -1.404 2.533 3.871
H -0.887 -4.211 -3.041

Transition state (Å), 79.4 kcal/mol above it:
C 1.183 -0.196 -1.116
C 1.816 1.006 -0.852
C 1.373 1.824 0.184
C 0.274 1.451 0.965
C -0.370 0.250 0.680
C 0.077 -0.602 -0.343
C -0.573 -1.866 -0.540
C -0.165 -2.797 -1.533
C -0.150 2.344 2.053
C -1.136 2.123 2.928
C -1.166 -3.481 -2.304
O -2.310 -3.772 -2.335
H 1.530 -0.815 -1.931
H 2.657 1.313 -1.457
H 1.874 2.760 0.387
H -1.230 -0.055 1.262
H -1.547 -2.015 -0.091
H 0.839 -3.174 -1.669
H 0.416 3.264 2.135
H -1.737 1.225 2.910
H -1.361 2.848 3.694
H -0.265 -2.421 -2.809

Product (Å), at 1.8 kcal/mol:
C 1.345 -0.506 -1.139
C 1.675 0.837 -1.071
C 1.099 1.657 -0.104
C 0.163 1.146 0.793
C -0.175 -0.209 0.698
C 0.410 -1.049 -0.247
C 0.020 -2.465 -0.275
C 0.432 -3.380 -1.159
C -0.414 2.039 1.804
C -1.416 1.759 2.644
C -2.084 0.881 -2.754
O -2.569 0.292 -1.922
H 1.819 -1.133 -1.879
H 2.389 1.249 -1.771
H 1.373 2.702 -0.051
H -0.902 -0.627 1.381
H -0.679 -2.768 0.497
H 0.069 -4.395 -1.115
H 0.043 3.022 1.856
H -1.926 0.806 2.641
H -1.755 2.494 3.358
H 1.111 -3.136 -1.964

Bond lengths, start to saddle to product (Å; atoms in order): C8–C11 1.47, 1.44, 5.20; C11–H22 1.10, 1.48, 5.19; C8–H22 2.19, 1.33, 1.08